Calculated reaction energies (gas phase, electronic energies; reactants and products apart; from a machine-learned potential, ±0.6 kcal/mol)

Reactant: OC(C#CBr)C[SiH3]
Product: C=CC#CBr.O[SiH3]
Reaction energy: -10 kcal/mol

Reactant: OC(C#CBr)C[SiH3]
Product: O/C(=C\[C]Br)C[SiH3]
Reaction energy: 8 kcal/mol

Reactant: OC(C#CBr)C[SiH3]
Product: OC(Br)=C=CC[SiH3]
Reaction energy: -7 kcal/mol

Reactant: OC(C#CBr)C[SiH3]
Product: C#CBr.O=CC[SiH3]
Reaction energy: 14 kcal/mol

Reactant: OC(C#CBr)C[SiH3]
Product: [SiH3]CC1O/C1=C/Br
Reaction energy: -2 kcal/mol

Reactant: OC(C#CBr)C[SiH3]
Product: C[SiH3].O=CC#CBr
Reaction energy: 14 kcal/mol

* * *

Reactant: OC1=C=NC=C(O)S1
Product: O=c1cncc(O)s1
Reaction energy: -57 kcal/mol

Reactant: OC1=C=NC=C(O)S1
Product: OC#C/N=C\C(O)=S
Reaction energy: -3 kcal/mol

Reactant: OC1=C=NC=C(O)S1
Product: C#CO.N#CC(O)=S
Reaction energy: 3 kcal/mol

Reactant: OC1=C=NC=C(O)S1
Product: O=C1CN=C=C(O)S1
Reaction energy: -12 kcal/mol

Reactant: OC1=C=NC=C(O)S1
Product: O=C=C=NCC(O)=S
Reaction energy: -10 kcal/mol

* * *

Reactant: C=NCCCC(C)O
Product: CC1CCCNCO1
Reaction energy: -6 kcal/mol

Reactant: C=NCCCC(C)O
Product: C.C=NCCCC=O
Reaction energy: 14 kcal/mol

Reactant: C=NCCCC(C)O
Product: C=NCCC.CC=O
Reaction energy: 16 kcal/mol

* * *

Reactant: CC/C(=C/NCl)C(C)=O
Product: CCC(/C=N/Cl)=C(\C)O
Reaction energy: -3 kcal/mol

Reactant: CC/C(=C/NCl)C(C)=O
Product: CCc1cnoc1C.Cl
Reaction energy: -2 kcal/mol

Reactant: CC/C(=C/NCl)C(C)=O
Product: C.CCC(=C=O)/C=N/Cl
Reaction energy: 19 kcal/mol

* * *

Reactant: COC(/C=C/N)(CCO)SC
Product: C=O.CS/C(=C\CN)CCO
Reaction energy: 15 kcal/mol

Reactant: COC(/C=C/N)(CCO)SC
Product: CO[C@@]1(SC)CCO[C@H](N)C1
Reaction energy: -18 kcal/mol

Reactant: COC(/C=C/N)(CCO)SC
Product: CO[C@@]1(SC)CCO[C@@H]1CN
Reaction energy: -6 kcal/mol

Reactant: COC(/C=C/N)(CCO)SC
Product: COC(/[C-]=C/[NH3+])(CCO)SC
Reaction energy: 69 kcal/mol

Reactant: COC(/C=C/N)(CCO)SC
Product: COC.N/C=C/C(=S)CCO
Reaction energy: 15 kcal/mol

Reactant: COC(/C=C/N)(CCO)SC
Product: C=O.COC(C)(/C=C/N)SC
Reaction energy: 20 kcal/mol

* * *

Reactant: CC12NCN1O2.C[C-]1[S+]2NC12C=O
Product: CC1=C([C@@H](O)N2CN3O[C@]32C)NS1
Reaction energy: -6 kcal/mol